Loss of ammonia, calculated (gas phase, electronic energies; products apart; closed-shell steps only)

reaction energy in kcal/mol
CC(N)(O)Br | CC(=O)Br.N | 5.7 ± 0.3
COC(=O)CC(N)O | COC(=O)CC=O.N | 12.9 ± 0.6
NC(O)(S)Cc1ccco1 | N.O=C(S)Cc1ccco1 | 2.5 ± 0.7
NC(O)(CB(O)O)c1cccs1 | N.O=C(CB(O)O)c1cccs1 | 5.1 ± 0.8
NC(O)CC=O | N.O=CCC=O | 15.4 ± 0.4
N[C@H](CS)[C@H](S)CO | N.OC/C(S)=C\CS | 16.8 ± 0.6